[3,3] sigmatropic shift, calculated reaction energy (electronic energies, gas phase; machine-learned potential)

reaction energy in kcal/mol
C#C/C=C\OC(C=C)CC#N>>C#CC(C=O)C/C=C/CC#N  -13.1 ± 0.8
C=C[C@H](O/C=C/[C@@H]1CO1)C(F)(F)F>>O=C[C@H](C/C=C\C(F)(F)F)[C@@H]1CO1  -17.2 ± 0.9
C1=CC2NC2=NCN=1>>C=N[C@]12N[C@H]1[C@@H]2C#N  -17.0 ± 0.6
C=CC(O/C=C/CC#N)C(N)=O>>N#CCC(C=O)C/C=C\C(N)=O  -20.1 ± 0.8
C=CC(Br)O/C=C/F>>O=CC(F)C/C=C/Br  -19.9 ± 0.6
C[C@]12C=C[C@H](COC(=O)O1)C2>>CC1=C[C@@H]2OC(=O)OC[C@@H]2C1  -10.7 ± 0.4